Isomers by computed energy, kcal/mol (gas phase, no zero-point energy; best shapes found; ±0.7 kcal/mol)

isomer,energy
CONC(=S)OCC(F)S,0.0
CONC(=S)SC(F)CO,0.3
CON[C@]1(S)OC[C@@H](F)S1,3.6
CO/N=C(/S)SC(F)CO,4.4

isomer,energy
O[C@H]1CC[C@H](F)C1,0.0
CCC(F)CC=O,6.8
CCC(F)/C=C/O,13.9